Calculated reactions, lowest barriers found (electronic energies, gas phase; reactants and products apart; ±3 kJ/mol)

Start: CC(N)(O)/C=C1/CCC1=O
  CC(=O)/C=C1/CCC1=O.N   barrier 172 kJ/mol, ΔE = 41 kJ/mol
  CC(=N)/C=C1/CCC1=O.O   barrier 241 kJ/mol, ΔE = 52 kJ/mol
  C=C1CCC1=O.CC(N)=O   barrier 263 kJ/mol, ΔE = 7 kJ/mol
  CCC1=CC(C)(O)NC1=O   barrier 301 kJ/mol, ΔE = -149 kJ/mol

Start: N=CCO[C-]1C2O[S+]12.O=COC1=CS1
  N=C(CO[C-]1C2O[S+]12)CC(=S)OC=O   barrier 90 kJ/mol, ΔE = -282 kJ/mol